Lowest calculated barriers found (gas phase, no zero-point energy; reactants and products apart; closed-shell steps only)

From C/C=C(/C)CF.OC1=CON1

| product | reaction energy (kcal/mol) | barrier (kcal/mol) |
|---|---|---|
| C[C@@H]([C@@H](C)CF)[C@H]1ONC1=O | -54.2 ± 0.8 | 19.1 ± 0.8 |
| CCC(C)(CF)OC1=CON1 | -17.9 ± 0.8 | 39.8 ± 0.8 |

---

From B/C=C(/C)F.NCC1(O)CS1

| product | reaction energy (kcal/mol) | barrier (kcal/mol) |
|---|---|---|
| BC[C@@](C)(F)[C@@H](N)[C@@]1(O)CS1 | -18.7 ± 0.8 | 70.2 ± 0.8 |

---

From C#C[C@@]1(O)OC[Si@H]1C

| product | reaction energy (kcal/mol) | barrier (kcal/mol) |
|---|---|---|
| C#CC(=O)[SiH](C)CO | -11.8 ± 0.6 | 40.1 ± 0.6 |
| C#CC1=[Si](C)CO1.O | 34.8 ± 0.6 | 64.8 ± 0.6 |

---

From CCC(/C=C/O)C(C)C

| product | reaction energy (kcal/mol) | barrier (kcal/mol) |
|---|---|---|
| C=C.CC(C)/C=C/CO | 28.9 ± 0.4 | 65.0 ± 0.4 |
| CC(C)[C@@H]1[C@H](C)[C@H]1CO | 8.2 ± 0.4 | 84.2 ± 2.0 |
| CC[C@@H]1[C@@H](CO)C[C@H]1C | 5.1 ± 0.4 | 106.0 ± 0.4 |

---

From C/C=C/C(O)=C(/C)O

| product | reaction energy (kcal/mol) | barrier (kcal/mol) |
|---|---|---|
| CC/C=C(/O)C(C)=O | -12.4 ± 0.3 | 27.7 ± 0.3 |
| CC/C=C(\O)C(C)=O | -17.6 ± 0.3 | 62.8 ± 0.3 |

---

From C#CC[C@@](N)(F)[C@@H](C)O

| product | reaction energy (kcal/mol) | barrier (kcal/mol) |
|---|---|---|
| C#CCC(=N)C(C)O.F | 17.0 ± 0.6 | 35.8 ± 0.6 |
| C=C=C.CC(O)C(=N)F | 20.4 ± 0.6 | 61.6 ± 0.6 |
| C#C/C=C(/F)C(C)O.N | 26.5 ± 0.6 | 70.2 ± 0.7 |
| C=C1C[C@@H](O)[C@](N)(F)C1 | -27.5 ± 0.6 | 88.8 ± 2.1 |